Easiest calculated reactions found for CC(=O)OCC#N, by partner (gas phase, no zero-point energy; reactants and products apart; closed-shell steps only; machine-learned potential, ±3 kJ/mol)

nitrone: CC(=O)OCC1=NCN(C)O1, barrier 45 kJ/mol, ΔE -110 kJ/mol
dimethylborane: CB(C)OCC#N.CC=O, barrier 61 kJ/mol, ΔE -110 kJ/mol
ozone: CC(=O)OCC1=NOOO1, barrier 76 kJ/mol, ΔE -84 kJ/mol
hydrazoic acid: CC(=O)OCC(=N)N=[N+]=[N-], barrier 90 kJ/mol, ΔE -56 kJ/mol
formic acid: CC(=O)OCC(=N)OC=O, barrier 95 kJ/mol, ΔE -17 kJ/mol
cyclopentadiene: CC(=O)OCC1=N[C@H]2C=C[C@@H]1C2, barrier 98 kJ/mol, ΔE -27 kJ/mol
furan: CC(=O)OCC1=N[C@H]2C=C[C@@H]1O2, barrier 131 kJ/mol, ΔE 45 kJ/mol
hydrazine: CC(O)(NN)OCC#N, barrier 143 kJ/mol, ΔE -5 kJ/mol
ethanol: CCOC(C)=O.N#CCO, barrier 148 kJ/mol, ΔE -10 kJ/mol
hydrogen bromide: CC(=O)OCC(=N)Br, barrier 152 kJ/mol, ΔE -37 kJ/mol
imidazole: CC(=O)OCC1=N[C@H]2N=C[C@@H]1N2, barrier 153 kJ/mol, ΔE 81 kJ/mol
methyl vinyl ether: C=C(OCC#N)OC(C)OC, barrier 156 kJ/mol, ΔE 37 kJ/mol
water: CC(O)(O)OCC#N, barrier 181 kJ/mol, ΔE 8 kJ/mol
phosphine: CC(=O)OCC(=N)P, barrier 218 kJ/mol, ΔE -38 kJ/mol
pyrrole: CC(=O)OCC(=N)n1cccc1, barrier 263 kJ/mol, ΔE -46 kJ/mol
trimethylphosphine: CP(C)CC(C)(O)OCC#N, barrier 351 kJ/mol, ΔE 5 kJ/mol